Addition, calculated barrier and reaction energy (gas phase, electronic energies; relative to separate molecules; closed-shell steps only; from a machine-learned potential)

barrier, reaction energy in kJ/mol
BrC1=NOCC1.NC1=CN=C=C1 | NC1=CC#[N+][C@@H]1[C@@]1(Br)CCO[N-]1 | 29 ± 9 | -93 ± 9
N=C(F)CF.NB1C/C1=C/S | NB1C=C1[C@@H](S)[C@](N)(F)CF | 123 ± 3 | -130 ± 3
C/N=c1\oc(Cl)cs1.OC1=COCP1 | C=N[C@@]1([C@]2(O)COCP2)OC(Cl)=CS1 | 182 ± 4 | -58 ± 4
BrCC1C=CS1.C=C1OCS1 | C[C@@]1([C@H]2C=C(CBr)S2)OCS1 | 194 ± 4 | -114 ± 3
NC1=CCSN1.S[C@@H]1O[C@H]2CN12 | N[C@@H]1NSC[C@H]1S[C@@H]1O[C@H]2CN21 | 223 ± 4 | -76 ± 4
C=C(C)POC.C[C@@H]1P[C@H]1O | COP[C@H](C)CC[C@@H]1P[C@H]1O | 368 ± 3 | -88 ± 3